Computed reactions and their energies (gas phase, electronic energies; products apart; closed-shell steps only; from a machine-learned potential, ±0.7 kcal/mol)

reactant: C=C[C@H](C)[C@@H](C)OC(F)F
product: C/C=C/C.C=COC(F)F
reaction energy: 24.4 kcal/mol